Computed reactant, transition state and product (gas phase, no zero-point energy; machine-learned potential, ±0.5 kcal/mol)

CC(=C=C=C(C)C(N)Cl)C#N → CC(=C=C=C(C)C=N)C#N.Cl (loss of hydrogen chloride)

Start (Å)
C 2.727 -1.892 0.476
C 1.433 -1.613 1.190
C 0.516 -0.758 0.748
C -0.346 0.056 0.318
C -1.259 0.913 -0.114
C -2.533 1.167 0.631
C -1.036 1.664 -1.394
N 0.263 1.536 -1.915
Cl -2.360 1.081 -2.573
C 1.190 -2.317 2.413
N 1.037 -2.911 3.397
H 2.777 -2.940 0.182
H 2.807 -1.268 -0.410
H 3.572 -1.690 1.132
H -2.539 0.635 1.576
H -2.648 2.235 0.822
H -3.386 0.847 0.034
H -1.292 2.712 -1.269
H 0.520 0.567 -2.051
H 0.364 2.033 -2.787

Saddle point (Å), 27.5 kcal/mol above the start
C 2.724 -1.899 0.510
C 1.410 -1.631 1.187
C 0.539 -0.713 0.770
C -0.282 0.145 0.363
C -1.146 1.083 -0.037
C -2.459 1.335 0.639
C -0.770 1.921 -1.148
N 0.050 1.546 -2.074
Cl -2.167 -0.174 -2.551
C 1.090 -2.410 2.345
N 0.882 -3.056 3.283
H 2.771 -2.939 0.190
H 2.839 -1.253 -0.354
H 3.545 -1.725 1.204
H -2.489 0.851 1.610
H -2.628 2.404 0.767
H -3.246 0.929 0.004
H -1.140 2.940 -1.180
H 0.045 0.537 -2.270
H 0.239 2.160 -2.849

Product (Å), 8.0 kcal/mol from the start
C 2.111 -2.370 0.197
C 0.991 -1.820 1.032
C 0.291 -0.734 0.716
C -0.366 0.297 0.414
C -1.053 1.403 0.141
C -2.117 1.932 1.061
C -0.772 2.169 -1.079
N -0.079 1.707 -2.048
Cl 0.555 -1.184 -2.959
C 0.667 -2.507 2.246
N 0.439 -3.091 3.222
H 1.881 -3.392 -0.105
H 2.250 -1.763 -0.691
H 3.030 -2.394 0.781
H -2.212 1.304 1.940
H -1.875 2.946 1.378
H -3.081 1.967 0.551
H -1.204 3.171 -1.109
H 0.338 0.025 -2.485
H 0.014 2.388 -2.796

Changing bonds at start, saddle and product (Å; atoms numbered as listed): C7-Cl9 1.87, 2.88, 4.07; N8-H19 1.01, 1.03, 1.79; Cl9-H19 2.97, 2.34, 1.32


N=NCN → N#N.[CH2-][NH3+] (loss of nitrogen)

Start (Å)
N 0.875 1.602 0.672
N 0.972 0.428 1.041
C 0.162 -0.598 0.297
N -0.633 -0.060 -0.770
H 0.211 1.652 -0.131
H -0.441 -1.080 1.064
H 0.895 -1.321 -0.056
H -1.624 -0.171 -0.634
H -0.374 -0.397 -1.681

Saddle point (Å), 23.8 kcal/mol above the start
N 0.843 1.677 0.619
N 1.160 0.729 1.201
C 0.101 -0.837 0.274
N -0.509 0.058 -0.646
H -0.040 1.149 -0.323
H -0.565 -1.245 1.016
H 0.835 -1.497 -0.157
H -1.514 0.123 -0.568
H -0.268 -0.103 -1.614

Product (Å), 12.3 kcal/mol from the start
N 1.290 1.760 1.144
N 2.000 1.807 1.979
C -0.048 -1.150 0.156
N -0.559 0.051 -0.705
H -0.128 0.904 -0.366
H -0.973 -1.603 0.526
H 0.348 -1.843 -0.593
H -1.565 0.174 -0.653
H -0.320 -0.044 -1.687

Changing bonds at start, saddle and product (Å; atoms numbered as listed): N1-H5 1.04, 1.39, 2.24; N2-C3 1.50, 2.11, 4.03; N4-H5 2.01, 1.23, 1.01